Addition: 6 computed examples (electronic energies, gas phase; relative to separate molecules; closed-shell steps only)

(barrier, reaction energy; kcal/mol)
- C=C(Cl)C(C)O.CC1(Cl)C=CN1 → C/C(O)=C(\Cl)C[C@@H]1C[C@](C)(Cl)N1: 28.8 ± 0.8, -41.7 ± 0.8
- CC(=O)N=S.N/C=C/SC=O → C=C(N=S)OC(N)CSC=O: 34.6 ± 2.1, -1.8 ± 2.1
- C/C=C/C1C=C1.OCN=C=S → CCC(C(=S)/N=C\O)C1C=C1: 36.6 ± 0.8, -24.8 ± 0.8
- C#CC(C)C=C.C=C(N)C(=O)O → C=CC(C)/C=C/OC(=O)C(=C)N: 37.3 ± 0.8, -25.0 ± 0.8
- NC(=O)C(O)=S.NN1C/C1=C/P → N=C(O[C@@H](P)[C@H]1CN1N)C(O)=S: 53.6 ± 0.8, -6.5 ± 0.8
- C=NC(=O)Cl.CC(O)C(Cl)Cl → C/N=C(/Cl)OCC(O)C(Cl)Cl: 70.6 ± 0.8, 1.2 ± 0.8